Isomers by computed energy, kJ/mol (electronic energies, gas phase; best shapes found)

CC(=N)C(Br)C(N)=O < C=C(N)C(Br)C(N)=O < CC(=N)C(Br)C(=N)O < C=C1N[C@@](N)(O)[C@@H]1Br
0, 9 ± 2, 57 ± 2, 130 ± 2

O=C1NCC=NO1 < O=C=NC/C=N\O < O=C1NC/C1=N/O < C=NC(=O)/C=N\O < O=NC1CNC1=O < O=C1[NH+]=CC1N[O-]
0, 36 ± 2, 90 ± 2, 105 ± 2, 137 ± 2, 295 ± 9

C/N=C/C(C)=N\CNC(O)=S < CN=C=C(C)N1CNC(O)S1 < CN=C=C(C)N(CN)SC=O < CN=C=C(C)N(S)C/N=C/O < C[N+]#CC(C)N([S-])CNC=O
0, 154 ± 3, 167 ± 3, 174 ± 3, 225 ± 3

COC1CC(=O)NO1 < NOC1CC(=O)CO1 < O[C@@]12CO[C@@H](C1)ON2 < NO/C=C\C(=O)CO < NOC1CC(O)=CO1
0, 12 ± 2, 33 ± 2, 62 ± 2, 73 ± 2

COC(=N)C(O)NN < N=C(CO)C(O)NN < NN[C@@H](O)[C@]1(N)CO1
0, 12 ± 2, 54 ± 2

C=C/C(C#N)=C/C < CC1CC=C1C#N < C=CC(=C=N)C=C
0, 46 ± 2, 130 ± 2

COCC[SiH](C)C < CC[SiH2]C(C)CO < COCC(C)[SiH2]C
0, 22 ± 2, 48 ± 2

N[SiH]1OCSC1=C=CS < N[SiH2]C(=C=CS)SC=O < S=C/C=C1\[SiH2]NOCS1 < SC=C=C1[SiH2]NOCS1 < C1=C(C2[SiH2]NOCS2)S1 < [SiH3]NOCSC#CC=S < C=[S+]C(=C=CS)[SiH2]N[O-]
0, 138 ± 3, 283 ± 3, 351 ± 3, 426 ± 3, 459 ± 3, 541 ± 9

C/C=C(/CCCCl)OC < C/C=C(\OC)C(C)CCl < CCC(C)(/C=C/Cl)OC < CC[C@@]1(OC)C[C@H]1CCl
0, 3 ± 3, 13 ± 3, 35 ± 3

C=C1NC=CC1(C)Cl < C[C@@]12C=CN[C@]1(Cl)C2 < CC1=C[CH-][NH+]=C(Cl)C1
0, 49 ± 2, 88 ± 2